Isomers, calculated energies in kcal/mol (gas phase, electronic energies; best shapes found; ±0.7 kcal/mol)

CCCC1(F)N=C(C)ON1 < C=C1NC(F)(CCC)NO1 < C=C(N)O/N=C(\F)CCC < C=C=NC(F)(CCC)NO
0.0, 16.2, 24.0, 36.9